Computed activation energies (gas phase, no zero-point energy; relative to separate molecules; closed-shell steps only; machine-learned potential)

reaction, barrier (kcal/mol)
CCCCC(Br)CF>>CCCCC(F)CBr,56.2 ± 0.6
CCCCC(Br)CF>>Br.CCC/C=C/CF,57.6 ± 0.6
CCCCC(Br)CF>>Br.CCC/C=C\CF,59.7 ± 0.6
CCCCC(Br)CF>>Br.CCCC/C=C\F,59.8 ± 0.6
CCCCC(Br)CF>>Br.CCCC/C=C/F,60.2 ± 0.6
CCCCC(Br)CF>>C=C(Br)CCCC.F,67.2 ± 0.6
CCCCC(Br)CF>>C.C=CCC(Br)CF,97.5 ± 2.1
COC(S)N=S.CPC(C)=C=N>>COC(S)/N=S1\C(=N)C1(C)PC,-2.2 ± 0.8